Calculated reactions, lowest barriers found (gas phase, electronic energies; reactants and products apart; closed-shell steps only; from a machine-learned potential)

reaction, barrier, reaction energy (kJ/mol)
ClC1=NN=C=C1.N#C/N=C\CN >> N#C[N-]C(CN)n1[n+]#ccc1Cl  32 ± 9  -90 ± 9
CC1(N)CSC1 >> CC1(CN)CS1  248 ± 2  0 ± 2
CC1(N)CSC1 >> C=C(C)N.C=S  260 ± 9  111 ± 2
CC1(N)CSC1 >> CC1([NH3+])[CH-]SC1  302 ± 2  286 ± 2
CC1(N)CSC1 >> C=C1CSC1.N  324 ± 2  88 ± 2
CCC(C)(ON)OC(C)=O >> C/C=C(/C)ON.CC(=O)O  149 ± 3  79 ± 3
CCC(C)(ON)OC(C)=O >> CC(=O)[NH2+][O-].CCC(C)=O  170 ± 3  172 ± 3
CCC(C)(ON)OC(C)=O >> CC[C@]1(C)ON[C@](C)(O)O1  175 ± 3  8 ± 3
CCC(C)(ON)OC(C)=O >> CC(=O)ON.CCC(C)=O  311 ± 9  29 ± 3